Hydrogen shift, calculated (electronic energies, gas phase; closed-shell steps only)

(reaction energy, barrier; kJ/mol)
- CC(C)C1=C=NCCO1 → CC(C)C1C#[N+][CH-]CO1: +60 ± 3, 192 ± 3
- CC1C(=O)NCN1C → CC1C([O-])=NC[NH+]1C: +136 ± 2, 269 ± 2
- COPC1(CS)COC=C1C → COP[C@@]1(CS)C=[O+][CH-][C@H]1C: +208 ± 3, 294 ± 3
- CC1C=NCCN1C → CC1C=N[CH-]C[NH+]1C: +218 ± 2, 282 ± 2
- C[C@@H]1C=C=CN[C@H]1N → CC1=C[C-]=C[NH2+]C1N: +116 ± 2, 246 ± 2
- CN1CN(O)NC1(C)F → C[NH+]1CN(O)[N-]C1(C)F: +160 ± 3, 272 ± 3
- CC1=CCC(=O)NN1 → CC1=[NH+]N=C([O-])CC1: +41 ± 2, 213 ± 2
- CCC(=O)C1=NNSC1C → CCC(=O)C1=C(C)S[NH2+][N-]1: +174 ± 3, 265 ± 3
- O=C1C(=S)C(=S)C1O → O=C1C(=[OH+])C(=S)C1[S-]: +83 ± 9, 202 ± 9
- OCCN1NCCSC1F → OCC[NH+]1N[CH-]CSC1F: +332 ± 3, 337 ± 3
- C[C@@H]1O[C@@H](C)C1O → C[C@@H]1[OH+][C@@H](C)[C-]1O: +359 ± 1, 375 ± 1
- O=NC1=CCCSC1 → [O-]/N=C1/CCC=[S+]C1: +146 ± 9, 273 ± 2